Computed barriers and reaction energies (gas phase, no zero-point energy; reactants and products apart; closed-shell steps only; from a machine-learned potential)

[O-][N+]([C@@H]1CC[C@]12[CH2:1][OH+:2]2)=[O:3] → O=[N+]1[C@@H]2CC[C@]2([OH:2])[CH2:1][O:3]1 ([1,5] shift of a group): broken C1–O2; formed C1–O3; reaction energy -27.9 ± 0.6 kcal/mol, activation energy 13.3 ± 0.6 kcal/mol

O=[N+]([O-])[C@@H]1C[CH2:2][C@:1]12[CH2:3][OH+:4]2 → O=[N+]([O-])C(C[CH:2]=[CH2:3])[CH:1]=[OH+:4] (rearrangement): broken C1–C2, C1–C3, C2–H5, C3–O4; formed C1–H5, C2–C3; reaction energy -17.9 ± 0.6 kcal/mol, activation energy 113.7 ± 2.1 kcal/mol

CNNC[CH:1](NC)[N:2](C)CN → CNNC[C:1]NC.C[NH:2]CN (fragmentation): broken C1–N2, C1–H3; formed N2–H3; reaction energy 47.5 ± 0.8 kcal/mol, activation energy 66.0 ± 0.8 kcal/mol

CNNC[CH:1](NC)[N:2](C)[CH2:3]N → CNNC/[C:1](NC)=[N:2]/C.N[CH3:3] (loss of methylamine): broken C1–H4, N2–C3; formed C3–H4; reaction energy 6.8 ± 0.8 kcal/mol, activation energy 76.8 ± 0.8 kcal/mol

C/C=[C:1]1\C(O)=N[CH:2]1O → CC=[C:1]=C(O)/N=[CH:2]/O (ring opening): broken C1–C2; reaction energy 9.5 ± 0.6 kcal/mol, activation energy 32.8 ± 0.6 kcal/mol

C/C=C1\C([OH:1])=[N:2]C1O → C/C=C1\C(=[O:1])[NH:2]C1O ([1,3] hydrogen shift): broken O1–H3; formed N2–H3; reaction energy -16.3 ± 0.6 kcal/mol, activation energy 49.1 ± 0.6 kcal/mol

C/C=C1\C(O)=[N:1][CH:2]1[OH:3] → C/C=C(\C(O)=[NH:1])[CH:2]=[O:3] (rearrangement): broken N1–C2, O3–H4; formed N1–H4; reaction energy -20.1 ± 0.6 kcal/mol, activation energy 55.9 ± 0.6 kcal/mol

C/C=C1\C([OH:1])=N[CH:2]1[OH:3] → C/C=C1\C(=[O:1])N=[CH:2]1.[OH2:3] (loss of water): broken O1–H4, C2–O3; formed O3–H4; reaction energy 10.7 ± 0.6 kcal/mol, activation energy 75.5 ± 0.6 kcal/mol

FC1[N:4]([CH3:3])[O:5]1.N1SC([NH2:1])=[CH:2]1 → FC([N:4]=[CH2:3])[OH:5].N1SC(=[NH:1])[CH2:2]1 (exchange): broken N1–H6, C3–H7, N4–O5; formed C2–H7, H6–O5; reaction energy -51.8 ± 0.7 kcal/mol, activation energy 18.7 ± 0.7 kcal/mol

C[N:3]1C(F)[O:4]1.N1SC([NH2:1])=[CH:2]1 → C[N:3]([C@H](F)[OH:4])[C@@H:2]1NSC1=[NH:1] (two become one): broken N1–H5, N3–O4; formed C2–N3, H5–O4; reaction energy -75.2 ± 0.7 kcal/mol, activation energy 22.6 ± 2.1 kcal/mol